Calculated reaction energies (electronic energies, gas phase; ±1 kcal/mol)

reactant: N#CC1=CC(CO)C(C2=CCC2)=C[CH+]1
product: N#CC1=C[C@H]2C[OH+][C@H]3CCC3=C2C=C1
reaction energy: 6 kcal/mol